Calculated reactions, lowest barriers found (gas phase, electronic energies; relative to the pair in contact; products in contact; machine-learned potential, ±3 kJ/mol)

CN(C)/C=C/F.C[O-]

| product | barrier (kJ/mol) | reaction energy (kJ/mol) |
|---|---|---|
| CN(C)/C=[C-]/F.CO | 23 | 18 |
| COC(F)[CH-]N(C)C | 64 | 37 |
| COC([CH-]F)N(C)C | 80 | 69 |


CN(C)/C=C\F.C[O-]

| product | barrier (kJ/mol) | reaction energy (kJ/mol) |
|---|---|---|
| COC(F)[CH-]N(C)C | 11 | -17 |
| COC([CH-]F)N(C)C | 36 | 16 |
| CO/C=C/N(C)C.[F-] | 98 | -151 |
| COC.C[N-]/C=C\F | 234 | -42 |


CN(C)/C=C/P(C)C.C[O-]

| product | barrier (kJ/mol) | reaction energy (kJ/mol) |
|---|---|---|
| CN(C)/C=[C-]/P(C)C.CO | 26 | 23 |


CS/C=C/N(C)C.C[O-]

| product | barrier (kJ/mol) | reaction energy (kJ/mol) |
|---|---|---|
| CO.CS/[C-]=C/N(C)C | 23 | 17 |
| CN(C)/C=C/[S-].COC | 97 | -57 |


C=[O+]C.CN(C)/C=C/C(F)F

| product | barrier (kJ/mol) | reaction energy (kJ/mol) |
|---|---|---|
| COCF.C[N+](C)=C/C=C/F | 6 | -123 |
| C=O.CF.C[N+](C)=C/C=C\F | 228 | -75 |


C=[O+]C.COC/C=C/N(C)C

| product | barrier (kJ/mol) | reaction energy (kJ/mol) |
|---|---|---|
| C=CC=[N+](C)C.C=O.COC | 24 | -168 |